Loss of ethanol: 4 computed examples (gas phase, electronic energies; products apart; closed-shell steps only; ±0.7 kcal/mol)

(barrier, reaction energy; kcal/mol)
- C=N[C@@H]1BOC[C@H]1OCC → C=NC1=CCOB1.CCO: 60.4, 8.7
- C=C(N)/C(C)=C(/S)OCC → C=C(N)C(C)=C=S.CCO: 38.2, 16.9
- CCOC(O)CF → CCO.O=CCF: 44.2, 16.1
- C=C(O)C(C)(S)CCO → C=C(O)C(C)=S.CCO: 75.1, 11.5